Computed reactions, easiest found (gas phase, electronic energies; reactants and products apart; machine-learned potential)

# CSC#COC(N)C#CS
→ CSC(=C=O)C(S)=C=CN: barrier 10.3 ± 0.7 kcal/mol, ΔE = -42.5 ± 0.7 kcal/mol

* * *

# CC(N)(F)C(=O)O
→ C=C(N)C(=O)O.F: barrier 44.5 ± 0.5 kcal/mol, ΔE = +13.8 ± 0.5 kcal/mol
→ CC(=N)C(=O)O.F: barrier 47.3 ± 0.5 kcal/mol, ΔE = +13.2 ± 0.5 kcal/mol
→ CC1(F)NC1(O)O: barrier 61.6 ± 0.5 kcal/mol, ΔE = +38.0 ± 0.5 kcal/mol

* * *

# CC1BCCC1.S=CC1C=N1
→ C[C@@]1([C@H](C=N)C=S)BCCC1: barrier 28.2 ± 2.2 kcal/mol, ΔE = -44.2 ± 0.8 kcal/mol

* * *

# Br[BH-]1C=[O+]CC1.CN(C=S)SS
→ C=COC(Br)[BH2-]S/C=[N+](\C)SS: barrier 51.4 ± 0.9 kcal/mol, ΔE = +17.6 ± 0.8 kcal/mol
→ CN(SS)C(S)C1=[O+]CC[BH-]1Br: barrier 58.7 ± 0.8 kcal/mol, ΔE = -12.5 ± 0.8 kcal/mol

* * *

# BCOC#CBr.SC[SiH2]Cl
→ BCO/C=C(\Br)[SiH](Cl)CS: barrier 26.7 ± 0.7 kcal/mol, ΔE = -67.0 ± 0.7 kcal/mol

* * *

# COSC1N=C1C
→ CC#N.[CH]SOC: barrier 25.7 ± 0.5 kcal/mol, ΔE = +16.1 ± 0.5 kcal/mol
→ CC1=NC1=S.CO: barrier 64.8 ± 0.5 kcal/mol, ΔE = +1.9 ± 0.5 kcal/mol